Computed barriers and reaction energies (gas phase, electronic energies; products apart; closed-shell steps only)

C[C@H]1[C@@H:2]([NH:1]C)[CH2:3]C=[N:4]1>>CC(/[CH:2]=[N:1]/C)[NH:4]C=[CH2:3]
broken N1–H5, C2–C3; formed N4–H5
barrier 233 ± 2 kJ/mol; ΔE 50 ± 2 kJ/mol

CN[C@H]1CC=[N:1][C@H:2]1C>>CNC1CC=[NH+:1][C-:2]1C
broken C2–H3; formed N1–H3
barrier 317 ± 2 kJ/mol; ΔE 150 ± 2 kJ/mol

CN[C@H]1C[CH:1]=[N:2][C@H]1C>>CN[C@H]1C[C:1][NH:2][C@H]1C
broken C1–H3; formed N2–H3
barrier 327 ± 2 kJ/mol; ΔE 139 ± 2 kJ/mol

C[C@@H]1N=C[CH2:3][C@@H:2]1[NH:1]C>>CC(/N=C\[CH3:3])/[CH:2]=[N:1]/C
broken N1–H4, C2–C3; formed C3–H4
barrier 406 ± 2 kJ/mol; ΔE 51 ± 2 kJ/mol

C[NH:1][C@H:2]1CC=N[C@H:3]1C>>C/[N:1]=[CH:2]/C/C=N\[CH2:3]C
broken N1–H4, C2–C3; formed C3–H4
barrier 408 ± 2 kJ/mol; ΔE 64 ± 2 kJ/mol

---

C[BH-](C)[NH2+:2]C(CB(O)O)=[O:1]>>C[BH-](C)/[NH+:2]=C(/CB(O)O)[OH:1]
broken N2–H3; formed O1–H3
barrier 218 ± 3 kJ/mol; ΔE -3 ± 3 kJ/mol

C[BH-](C)[NH2+:3][C:2](=O)[CH2:1]B(O)O>>C[BH-](C)[NH+:3]=[C:2]=O.OB(O)[CH3:1]
broken C1–C2, N3–H4; formed C1–H4
barrier 373 ± 3 kJ/mol; ΔE 117 ± 3 kJ/mol

---

C[CH:1]1/C(=C/N=[O:3])[CH2:2]1>>C/[CH:1]=C1\C=N[O:3][CH2:2]1
broken C1–C2; formed C2–O3
barrier 111 ± 9 kJ/mol; ΔE -174 ± 9 kJ/mol

CC1C/[C:1]1=C\N=[O:2]>>C[C@H]1C[C@:1]12C=N[O:2]2
formed C1–O2
barrier 139 ± 9 kJ/mol; ΔE -35 ± 9 kJ/mol

CC1/C(=C/N=[O:2])[CH2:1]1>>CC1C(/C=N\[OH:2])=[CH:1]1
broken C1–H3; formed O2–H3
barrier 143 ± 9 kJ/mol; ΔE 3 ± 9 kJ/mol

C(/N=[O:3])=[C:2]1/CC1[CH3:1]>>C(=N/[OH:3])/[C@:2]12C[C@H]1[CH2:1]2
broken C1–H4; formed C1–C2, O3–H4
barrier 236 ± 9 kJ/mol; ΔE -24 ± 9 kJ/mol

CC1C/C1=[CH:1]\N=[O:2]>>CC1CC1=[C:1]=N[OH:2]
broken C1–H3; formed O2–H3
barrier 261 ± 9 kJ/mol; ΔE 7 ± 9 kJ/mol